Computed barriers for different R in [R]COC(=O)OC with methylborane (gas phase, no zero-point energy; reactants and products apart; lowest routes found; machine-learned potential, ±3 kJ/mol)

R = fluoro: BC.COC(=O)OCF → C.CBOC(=O)OCF

| R | barrier (kJ/mol) | reaction energy (kJ/mol) |
|---|---|---|
| methylthio | 207 | -215 |
| fluoromethyl | 210 | -212 |
| isopropyl | 210 | -213 |
| fluoro | 217 | -211 |
| carboxymethyl | 206 | -211 |